Lowest calculated barriers found (gas phase, electronic energies; products apart; ±3 kJ/mol)

{"reactant": "C=C(C)/C=N/OC(C)=O", "reactions_kj_mol": [{"product": "C=C(C)C#N.CC(=O)O", "reaction_energy": -132, "barrier": 166, "type": "loss of acetic acid"}, {"product": "CC(=O)OCC1(C)C=N1", "reaction_energy": -12, "barrier": 297}, {"product": "C=C(C)/C=N/OC(=C)O", "reaction_energy": 99, "barrier": 324, "type": "[1,3] hydrogen shift"}, {"product": "C=C(C)CN=O.C=C=O", "reaction_energy": 227, "barrier": 339, "type": "loss of ketene"}]}

{"reactant": "C=NOC(=O)CCO", "reactions_kj_mol": [{"product": "C#N.O=C(O)CCO", "reaction_energy": -138, "barrier": 148, "type": "loss of hydrogen cyanide"}, {"product": "C=NOC(=C)O.C=O", "reaction_energy": 177, "barrier": 204, "type": "loss of formaldehyde"}, {"product": "C=CC(=O)ON=C.O", "reaction_energy": 59, "barrier": 251, "type": "loss of water"}]}

{"reactant": "CCC(=O)O/N=C/F", "reactions_kj_mol": [{"product": "CCC(=O)O.N#CF", "reaction_energy": -68, "barrier": 212}, {"product": "CC=C=O.[O-]/[NH+]=C/F", "reaction_energy": 217, "barrier": 254}, {"product": "CCC(=O)C(F)N=O", "reaction_energy": 96, "barrier": 293, "type": "[1,3] shift of a group"}, {"product": "C/C=C(\\O)O/N=C/F", "reaction_energy": 95, "barrier": 328, "type": "[1,3] hydrogen shift"}]}

{"reactant": "CP(C)/C=N/OC(=O)CCN", "reactions_kj_mol": [{"product": "CP(C)C#N.NCCC(=O)O", "reaction_energy": -158, "barrier": 135}, {"product": "CP(C)/N=C/OC(=O)CCN", "reaction_energy": -148, "barrier": 211}, {"product": "CP(C)/C=[NH+]/[O-].NCC=C=O", "reaction_energy": 189, "barrier": 238}]}